Computed reactions, easiest found (electronic energies, gas phase; products apart; ±0.7 kcal/mol)

C/C=C(C)\C(CC)=C(/F)Cl
* C=C/C(C)=C(/CC)C(F)Cl, barrier 39.9 kcal/mol, energy change -1.0 kcal/mol  ([1,5] hydrogen shift)
* C=C.CCC(C)=C=C(F)Cl, barrier 70.9 kcal/mol, energy change +44.5 kcal/mol  (loss of ethylene)
* CC/C(=C(/F)Cl)C1(C)CC1, barrier 73.1 kcal/mol, energy change +9.4 kcal/mol